Lowest calculated barriers found (gas phase, electronic energies; reactants and products apart; from a machine-learned potential)

Reactant: NC(=O)CC(F)F
Product: N=C(O)CC(F)F
Barrier: 195 ± 2 kJ/mol
Reaction energy: 50 ± 2 kJ/mol

Reactant: NC(=O)CC(F)F
Product: N/C(O)=C\C(F)F
Barrier: 259 ± 2 kJ/mol
Reaction energy: 93 ± 2 kJ/mol

Reactant: NC(=O)CC(F)F
Product: N/C(O)=C/C(F)F
Barrier: 272 ± 2 kJ/mol
Reaction energy: 88 ± 2 kJ/mol

Reactant: NC(=O)CC(F)F
Product: F.NC(=O)/C=C/F
Barrier: 272 ± 2 kJ/mol
Reaction energy: 86 ± 2 kJ/mol

Reactant: NC(=O)CC(F)F
Product: C=CF.F.N=C=O
Barrier: 282 ± 2 kJ/mol
Reaction energy: 159 ± 2 kJ/mol

Reactant: NC(=O)CC(F)F
Product: F.NC(=O)/C=C\F
Barrier: 283 ± 2 kJ/mol
Reaction energy: 87 ± 2 kJ/mol

Reactant: NC(=O)CC(F)F
Product: C=CF.NC(=O)F
Barrier: 319 ± 2 kJ/mol
Reaction energy: 94 ± 2 kJ/mol

Reactant: NC(=O)CC(F)F
Product: NC1(O)CC1(F)F
Barrier: 359 ± 2 kJ/mol
Reaction energy: 188 ± 2 kJ/mol

Reactant: NC(=O)CC(F)F
Product: CC(F)F.N=C=O
Barrier: 367 ± 2 kJ/mol
Reaction energy: 58 ± 2 kJ/mol

Reactant: NC(=O)CC(F)F
Product: NC(=O)C(F)CF
Barrier: 428 ± 2 kJ/mol
Reaction energy: 36 ± 2 kJ/mol

---

Reactant: CSc1cc(C2CO2)on1
Product: CSc1cc(CC=O)on1
Barrier: 217 ± 9 kJ/mol
Reaction energy: -95 ± 3 kJ/mol

Reactant: CSc1cc(C2CO2)on1
Product: CSc1cc(C(C)=O)on1
Barrier: 267 ± 9 kJ/mol
Reaction energy: -122 ± 3 kJ/mol

---

Reactant: C/C(=C/S)CCl.CC(Cl)=C1CC1
Product: C[C@@](C=S)(CCl)[C@@](C)(Cl)C1CC1
Barrier: 87 ± 4 kJ/mol
Reaction energy: -120 ± 4 kJ/mol